Computed reactions, easiest found (gas phase, electronic energies; relative to separate molecules; products apart, ions in contact; closed-shell steps only; from a machine-learned potential)

CS.N#Cc1ccc(CCl)cc1
  CSC(=N)c1ccc(CCl)cc1   ΔE -10.9 ± 0.8 kcal/mol, barrier 49.1 ± 0.8 kcal/mol  (addition)
  CSC1(CCl)C=CC(C#N)=CC1   ΔE 10.0 ± 0.8 kcal/mol, barrier 55.5 ± 0.8 kcal/mol  (addition)
  CSC1CC(C#N)=CC=C1CCl   ΔE 6.9 ± 0.8 kcal/mol, barrier 56.8 ± 2.2 kcal/mol  (addition)
  N#C[C@@H]1C=C[C@](CS)(CCl)C=C1   ΔE 12.9 ± 0.8 kcal/mol, barrier 76.9 ± 0.8 kcal/mol  (addition)

---

CS.FCCCl
  CSCCF.Cl   ΔE -5.4 ± 0.4 kcal/mol, barrier 61.5 ± 0.4 kcal/mol
  CSCCCl.F   ΔE -11.8 ± 0.4 kcal/mol, barrier 64.1 ± 0.4 kcal/mol

---

COC(=O)CCl.CS
  CO.CSC(=O)CCl   ΔE 4.5 ± 0.6 kcal/mol, barrier 39.4 ± 0.6 kcal/mol
  COC(O)(CCl)SC   ΔE 1.1 ± 0.6 kcal/mol, barrier 40.1 ± 0.6 kcal/mol  (addition)
  CO.O=C(CS)CCl   ΔE 11.7 ± 0.6 kcal/mol, barrier 74.7 ± 0.6 kcal/mol

---

CS.FC(F)CCl
  CSC(F)CCl.F   ΔE -4.2 ± 0.5 kcal/mol, barrier 70.1 ± 0.5 kcal/mol

---

CC(=O)CCCl.CS
  C[SH+]CCC(C)=O.[Cl-]   ΔE 19.5 ± 0.6 kcal/mol, barrier 36.9 ± 0.6 kcal/mol  (substitution at carbon)
  CSC(C)(O)CCCl   ΔE -10.0 ± 0.6 kcal/mol, barrier 38.5 ± 0.6 kcal/mol  (addition)
  CC(O)(CS)CCCl   ΔE -11.5 ± 0.6 kcal/mol, barrier 75.0 ± 0.6 kcal/mol  (addition)
  COC(C)(S)CCCl   ΔE 0.0 ± 0.6 kcal/mol, barrier 79.4 ± 0.6 kcal/mol

---

CS.FC(F)(F)OCCl
  CSCCl.OC(F)(F)F   ΔE -11.2 ± 0.6 kcal/mol, barrier 65.4 ± 0.7 kcal/mol
  CSC(F)(F)OCCl.F   ΔE 2.0 ± 0.6 kcal/mol, barrier 75.0 ± 0.6 kcal/mol
  CSC(F)(F)F.OCCl   ΔE 2.6 ± 0.6 kcal/mol, barrier 87.2 ± 0.6 kcal/mol
  C=S.FC(F)F.OCCl   ΔE 25.9 ± 0.6 kcal/mol, barrier 107.1 ± 0.7 kcal/mol

---

CO.CS(=O)CCl
  CCl.COS(C)=O   ΔE -6.2 ± 0.5 kcal/mol, barrier 69.8 ± 0.8 kcal/mol
  C.COS(=O)CCl   ΔE -5.3 ± 0.5 kcal/mol, barrier 77.8 ± 0.5 kcal/mol

---

CO.CS(=O)(=O)CCl
  COS(C)(=O)(O)CCl   ΔE 39.5 ± 0.6 kcal/mol, barrier 42.3 ± 0.6 kcal/mol  (addition)
  CCl.COS(C)(=O)=O   ΔE -10.3 ± 0.6 kcal/mol, barrier 84.0 ± 0.6 kcal/mol
  C.COS(=O)(=O)CCl   ΔE -6.5 ± 0.6 kcal/mol, barrier 89.8 ± 0.6 kcal/mol